Calculated start, saddle point and product (electronic energies, gas phase; ±2 kJ/mol)

OC/C=C\OC(F)(F)F → C=COC(F)(F)F.C=O (loss of formaldehyde)

Reactant (Å):
C -0.5 0.7 -0.1
C -0.6 -0.1 -1.1
C -0.2 -1.5 -1.1
O 0.7 -1.8 -2.2
O -0.1 0.3 1.2
C 0.4 1.2 2.0
F -0.5 2.2 2.3
F 1.5 1.8 1.5
F 0.7 0.6 3.1
H -0.8 1.8 -0.1
H -1.0 0.3 -2.0
H -1.1 -2.2 -1.3
H 0.2 -1.8 -0.1
H 1.5 -1.3 -2.0

Transition state (Å), 319 kJ/mol above it:
C -0.2 0.7 -0.2
C -0.5 -0.2 -1.2
C -0.3 -1.7 -1.0
O 0.7 -1.8 -1.9
O -0.0 0.3 1.1
C 0.5 1.2 2.0
F -0.4 2.2 2.1
F 1.6 1.7 1.6
F 0.6 0.6 3.1
H 0.2 1.7 -0.4
H -1.3 -0.0 -1.9
H -1.2 -2.3 -1.2
H 0.1 -1.9 0.1
H 0.4 -0.2 -2.0

Product (Å), at 71 kJ/mol:
C -0.3 1.0 -0.5
C -0.8 0.7 -1.6
C 0.8 -2.2 -0.6
O 1.3 -2.7 -1.6
O -0.7 0.4 0.7
C -0.1 0.9 1.8
F -0.3 2.2 2.0
F 1.2 0.7 1.8
F -0.6 0.2 2.8
H 0.5 1.8 -0.4
H -1.5 -0.1 -1.7
H -0.3 -2.2 -0.4
H 1.4 -1.7 0.2
H -0.5 1.2 -2.5

Bond lengths, start to saddle to product (Å; atoms in order): C2–C3 1.49, 1.53, 3.44; O4–H14 0.96, 1.65, 4.39; C2–H14 2.58, 1.18, 1.08


SSC1=NCC1Br → C=N/C(=C/Br)SS (ring opening)

Reactant (Å):
S -1.8 -1.8 1.5
S 0.1 -1.2 2.0
C 0.5 -0.4 0.5
N 1.7 -0.1 0.1
C 1.2 0.6 -1.1
C -0.2 0.2 -0.6
Br -1.4 1.7 -0.1
H -2.5 -0.7 1.9
H 1.4 1.7 -1.0
H 1.5 0.2 -2.1
H -0.8 -0.5 -1.3

Transition state (Å), 137 kJ/mol above it:
S -1.9 -1.7 1.8
S 0.0 -0.9 2.0
C 0.4 -0.4 0.3
N 1.6 -0.6 -0.2
C 1.6 0.5 -1.1
C -0.4 0.3 -0.6
Br -1.9 1.4 -0.2
H -2.6 -0.6 2.0
H 1.5 1.5 -0.7
H 2.1 0.3 -2.0
H -0.6 -0.2 -1.6

Product (Å), at 17 kJ/mol:
S -1.7 -1.8 1.9
S -0.1 -0.5 1.9
C 0.1 -0.1 0.1
N 1.2 -0.7 -0.5
C 2.0 0.1 -1.1
C -0.8 0.6 -0.6
Br -2.3 1.4 0.2
H -2.7 -0.9 2.0
H 1.9 1.1 -1.1
H 2.8 -0.4 -1.6
H -0.7 0.8 -1.6

Changing bonds at start, saddle and product (Å; atoms numbered as listed): C5–C6 1.55, 2.12, 2.90